Loss of hydrogen sulfide, calculated barrier and reaction energy (electronic energies, gas phase; products apart; closed-shell steps only)

barrier, reaction energy in kcal/mol
CC/C(P)=C\N(S)CC>>C/C=C(P)/C=N/CC.S  42.8 ± 2.1  +4.0 ± 0.6
CC(C)C(N)(F)S>>CC(C)C(=N)F.S  44.2 ± 0.5  +12.1 ± 0.5
OC(S)(S)/C=C/CCCS>>O/C(S)=C/C=C/CCS.S  55.8 ± 0.8  +11.6 ± 0.7
C[C@H](F)[C@@](C)(S)SCO>>C/C(F)=C(/C)SCO.S  64.8 ± 2.1  +16.8 ± 0.6
C[C@H](F)[C@@](C)(S)SCO>>C=C(SCO)C(C)F.S  64.9 ± 2.1  +20.5 ± 0.6
CC/C(Cl)=C(/C)S>>C=C=C(Cl)CC.S  86.9 ± 0.5  +36.8 ± 0.5